Calculated barriers for different R in [R]C1CC1 (gas phase, electronic energies; closed-shell steps only; lowest routes found; machine-learned potential)

R = cyclobutyl: C1CC(C2CC2)C1 → C/C=C/C1CCC1

barrier, kJ/mol
FC(F)(F)C1CC1 → C/C=C/C(F)(F)F: 298 ± 9
NC1CC1 → C/C=C/N: 288 ± 1
CC(=O)C1CC1 → C/C=C/C(C)=O: 265 ± 8
COC1CC1 → C/C=C/OC: 294 ± 8
BrC1CC1 → C/C=C/Br: 289 ± 8
C=CCC1CC1 → C=CC/C=C/C: 295 ± 8
CC(C)C1CC1 → C/C=C/C(C)C: 300 ± 8
c1coc(C2CC2)c1 → C/C=C/c1ccco1: 261 ± 9
FC(F)(F)OC1CC1 → C/C=C/OC(F)(F)F: 298 ± 9
OCC1CC1 → C/C=C/CO: 297 ± 8
Fc1ccc(C2CC2)cc1 → C/C=C/c1ccc(F)cc1: 266 ± 9
Nc1ccc(C2CC2)cc1 → C/C=C/c1ccc(N)cc1: 264 ± 9
C1CC(C2CC2)C1 → C/C=C/C1CCC1: 294 ± 8